Calculated reactions and barriers (gas phase, no zero-point energy; reactants and products apart; from a machine-learned potential, ±4 kJ/mol)

reactant: COCNOC.N=C/[C:1](S)=C/[OH:2]
product: COCNOC.N=C[CH:1](S)C=[O:2]
bonds: broken O2-H3; formed C1-H3
barrier: 155 kJ/mol
reaction energy: 13 kJ/mol